Loss of hydrogen bromide, calculated (electronic energies, gas phase; products apart; closed-shell steps only; machine-learned potential)

reaction energy, barrier in kcal/mol
C/C(O)=C(\CBr)NO>>Br.C=C(NO)C(C)=O  7.9 ± 0.6  32.1 ± 0.6
C=CC(C)(Br)C(=C)O>>Br.CC1=CCCC1=O  -15.9 ± 0.6  34.6 ± 0.6
C=C(Br)C(Br)NC=S>>Br.C=C(Br)/C=N/C=S  24.3 ± 0.6  37.4 ± 0.6
O=C=CCBr>>Br.C=C=C=O  36.2 ± 0.4  42.1 ± 0.4
C=CC(C)(Br)C(=C)O>>Br.C=CC(=C)C(=C)O  19.0 ± 0.6  43.8 ± 2.1
C=CC(C)(Br)C(=C)O>>Br.C=C=C(C)C(=C)O  27.0 ± 0.6  44.4 ± 0.6
BrC1CCOC12CC2>>Br.C1=CC2(CC2)OC1  20.2 ± 0.6  49.1 ± 0.6
C[C@H](F)[C@@]1(O)C[C@H](Br)C1>>Br.C[C@H](F)[C@]1(O)C=CC1  27.3 ± 0.6  59.9 ± 0.6
CSC(=O)C(=O)Br>>Br.O=C1CSC1=O  15.4 ± 0.5  60.7 ± 0.5
C[C@H](Br)[C@H](Cl)N(C)S>>Br.C/C=C(\Cl)N(C)S  25.5 ± 0.6  61.1 ± 0.6
C[C@H](Br)[C@@H](F)OCF>>Br.C=CC(F)OCF  23.0 ± 0.6  61.5 ± 0.6
N/C=C(\Br)CCCCl>>Br.NC=C=CCCCl  38.9 ± 0.6  66.2 ± 0.6